Computed reactions, easiest found (gas phase, electronic energies; reactants and products apart; from a machine-learned potential)

**C=NCCC#N.CCO**

| product | barrier (kcal/mol) | reaction energy (kcal/mol) | kind |
|---|---|---|---|
| C=NCCC(=N)OCC | 52.3 ± 0.6 | -12.6 ± 0.6 | addition |
| C=NCCC(=N)CCO | 96.5 ± 0.7 | -8.2 ± 0.6 | addition |


**C/N=C/C(C)=O.Cl**

| product | barrier (kcal/mol) | reaction energy (kcal/mol) | kind |
|---|---|---|---|
| CNC(Cl)C(C)=O | 11.9 ± 0.5 | -15.3 ± 0.5 | addition |
| C=NC.CC(=O)Cl | 53.5 ± 0.5 | 3.7 ± 0.5 |  |
| C.C/N=C/C(=O)Cl | 58.4 ± 0.5 | 2.1 ± 0.5 |  |


**C#N.C=NCSC**

| product | barrier (kcal/mol) | reaction energy (kcal/mol) | kind |
|---|---|---|---|
| CS/C=N/CC=N | 36.1 ± 0.5 | -16.7 ± 0.5 | addition |
| C=NC/N=C/SC | 37.2 ± 0.5 | -10.6 ± 0.5 | addition |
| N=CN1CCSC1 | 56.3 ± 0.5 | -30.7 ± 0.5 |  |
| C=NCS/C=N\C | 83.3 ± 2.1 | -6.0 ± 0.5 |  |


**F[C@@]12C[C@]1(Br)O2**

| product | barrier (kcal/mol) | reaction energy (kcal/mol) | kind |
|---|---|---|---|
| C=C(Br)C(=O)F | 7.2 ± 0.4 | -81.6 ± 0.4 |  |


**C#[N+][O-].C=NCS(C)=O**

| product | barrier (kcal/mol) | reaction energy (kcal/mol) | kind |
|---|---|---|---|
| CS(=O)CN1C=NOC1 | 13.6 ± 0.7 | -38.8 ± 0.7 | [3+2] cycloaddition |
| C=NCS(C)(=O)=CN=O | 20.2 ± 0.7 | 7.2 ± 0.6 | addition |
| C#N.C=[N+]([O-])CS(C)=O | 53.8 ± 0.7 | -16.6 ± 0.6 | substitution at oxygen |


**N#CC1(S)CO1**

| product | barrier (kcal/mol) | reaction energy (kcal/mol) | kind |
|---|---|---|---|
| N#CC(=S)CO | 38.8 ± 0.4 | -16.2 ± 0.4 |  |
| N#CC(=O)CS | 52.3 ± 0.5 | -23.2 ± 0.4 |  |
| N=C1SC12CO2 | 71.0 ± 0.4 | 22.4 ± 0.4 |  |
| S=C1CO1.[C-]#[NH+] | 72.3 ± 0.4 | 33.6 ± 0.4 |  |


**C/N=C/O.c1ccncc1**

| product | barrier (kcal/mol) | reaction energy (kcal/mol) | kind |
|---|---|---|---|
| CNC=O.c1ccncc1 | 10.7 ± 0.7 | -11.5 ± 0.7 | hydrogen shift, carried by another molecule |
| CN(C=O)C1CC=CC=N1 | 37.1 ± 0.7 | -1.0 ± 0.7 | addition |
| CN1[C@@H]2C=C[C@@H](C=N2)[C@@H]1O | 41.2 ± 0.7 | 14.2 ± 0.7 | [4+2] cycloaddition |
| CN(C=O)C1C=NC=CC1 | 45.3 ± 0.7 | 2.8 ± 0.7 | addition |
| C=N[C@@H](O)[C@@H]1C=CC=CN1 | 49.9 ± 0.7 | 18.2 ± 0.7 | addition |
| CN1C2C=CN(C=C2)C1O | 53.4 ± 0.8 | 32.3 ± 0.8 | [4+2] cycloaddition |
| C=N[C@@H](O)[C@@H]1CC=CC=N1 | 56.6 ± 0.8 | 14.4 ± 0.7 | addition |
| C/N=C(/O)C1C=CCN=C1 | 59.8 ± 0.7 | 10.0 ± 0.7 | addition |


**COC1(CO)NO1**

| product | barrier (kcal/mol) | reaction energy (kcal/mol) | kind |
|---|---|---|---|
| CO/C(CO)=[NH+]/[O-] | 38.0 ± 0.5 | 0.6 ± 0.5 | ring opening |


**C=COC.C=NCCCl**

| product | barrier (kcal/mol) | reaction energy (kcal/mol) | kind |
|---|---|---|---|
| COCCC/N=C/CCl | 35.4 ± 0.6 | -22.3 ± 0.6 | addition |
| COC(C)C/N=C/CCl | 36.4 ± 0.6 | -25.1 ± 0.6 | addition |
| COCCC/N=C\CCl | 38.6 ± 0.6 | -18.3 ± 0.6 | addition |
| COC(C)C/N=C\CCl | 38.6 ± 0.6 | -21.8 ± 0.6 | addition |
| CO/C=C\CNCCCl | 76.9 ± 0.6 | -16.4 ± 0.6 | addition |


**BO.CC/C=N/C**

| product | barrier (kcal/mol) | reaction energy (kcal/mol) | kind |
|---|---|---|---|
| BOC(CC)NC | 29.1 ± 0.5 | -13.5 ± 0.5 | addition |
| BO/C=N/C.CC | 89.1 ± 0.5 | 8.4 ± 0.5 |  |
| BOCC.[CH]NC | 103.0 ± 0.7 | 49.8 ± 0.5 |  |
| BOCC/C=N/C.[H][H] | 112.9 ± 0.6 | 23.2 ± 0.5 |  |


**C/N=C/C(F)F.C=CC(=C)OC**

| product | barrier (kcal/mol) | reaction energy (kcal/mol) | kind |
|---|---|---|---|
| C=C[C@@](C)(OC)[C@@H](N=C)C(F)F | 37.5 ± 0.8 | -15.1 ± 0.8 | addition |


**N=C1CC[S+]2C[BH-]12**

| product | barrier (kcal/mol) | reaction energy (kcal/mol) | kind |
|---|---|---|---|
| N=C1BCSCC1 | 12.0 ± 0.5 | 9.1 ± 0.5 | ring opening |
| NC12CC[S+]3[BH-]1C32 | 66.5 ± 0.5 | 20.0 ± 0.5 |  |